Computed reactions, easiest found (gas phase, no zero-point energy; reactants and products apart)

Start: C=CC1NN1.ClC#CN1CO1
  C=O.N#C[C@]1(Cl)C[C@@H]1C1NN1   energy change -4.11 ± 0.03 eV   barrier 0.54 ± 0.09 eV